Easiest reactions found, calculated (electronic energies, gas phase; relative to separate molecules; closed-shell steps only)

# ClC1=C(C2CO2)C1

| product | barrier (kcal/mol) | reaction energy (kcal/mol) |
|---|---|---|
| C=[O+][CH-]C1=C(Cl)C1 | 47 ± 2 | 32 ± 2 |
| ClC1=C=CCOC1 | 53 ± 2 | -15 ± 1 |
| OC/C=C1C=C\1Cl | 55 ± 1 | -7 ± 1 |
| O=C/C=C1/CC1Cl | 65 ± 2 | -39 ± 1 |

---

# Nc1ccc(-c2cccnc2)cc1

| product | barrier (kcal/mol) | reaction energy (kcal/mol) |
|---|---|---|
| N=C1C=CC(c2cccnc2)=CC1 | 82 ± 1 | 28 ± 1 |

---

# O=[O+][O-].OC1=CCC1

| product | barrier (kcal/mol) | reaction energy (kcal/mol) |
|---|---|---|
| O[C@]12CC[C@H]1OOO2 | 0 ± 1 | -65 ± 1 |

---

# CN(C)C1=CCC1.CS

| product | barrier (kcal/mol) | reaction energy (kcal/mol) |
|---|---|---|
| CSC1(N(C)C)CCC1 | 22 ± 1 | -21 ± 1 |
| CS[C@H]1CC[C@@H]1N(C)C | 55 ± 1 | -22 ± 1 |
| CN(C)C1(CS)CCC1 | 58 ± 1 | -21 ± 1 |
| C[NH+](C)[C-]1CCC1CS | 72 ± 1 | 34 ± 1 |

---

# C=CC=C.FCC1=CCC1

| product | barrier (kcal/mol) | reaction energy (kcal/mol) |
|---|---|---|
| FC[C@]12CC=CC[C@H]1CC2 | 21 ± 1 | -48 ± 1 |
| C=C[C@H](C)[C@H]1CC=C1CF | 37 ± 1 | -23 ± 1 |
| C=C[C@H](C)[C@@H]1CC/C1=C\F | 38 ± 1 | -25 ± 1 |
| C=C[C@H](C)[C@]1(CF)C=CC1 | 41 ± 1 | -22 ± 1 |

---

# BrC=C1CCC1.CC1(N2OO2)CO1

| product | barrier (kcal/mol) | reaction energy (kcal/mol) |
|---|---|---|
| CC(O)(CC(Br)=C1CCC1)N1OO1 | 53 ± 1 | -45 ± 1 |